Calculated barriers (electronic energies, gas phase)

**N#CPC1(N)CCO1**
- N#C[PH]1=C(N)CCO1: Ea = 80 ± 2 kJ/mol
- C=C(N)PC#N.C=O: Ea = 179 ± 2 kJ/mol
- N#C[P-]C1([NH3+])CCO1: Ea = 181 ± 2 kJ/mol
- N#CPC(=N)CCO: Ea = 247 ± 2 kJ/mol

**C=NC1(N)C/C1=C\C**
- C=C1C(N)=NCC1C: Ea = 93 ± 9 kJ/mol